Calculated barriers (electronic energies, gas phase; relative to separate molecules; closed-shell steps only; from a machine-learned potential)

Reactions of C=C=C1CP(C)CC(=S)[SiH2]1

| product | barrier (kcal/mol) | kind |
|---|---|---|
| C#C[C@@]12CP(C)C[C@]1(S)[SiH2]2 | 44 ± 1 |  |
| C=CC1=[SiH]C(=S)CP(C)C1 | 68 ± 1 | [1,3] hydrogen shift |
| C=C1[C@@H]2CP(C)CC(=S)[Si@H]12 | 71 ± 2 |  |
| C.C=C=C1CP=CC(=S)[SiH2]1 | 83 ± 1 | loss of methane |

Reactions of C[C@@H]1CC(=S)N(O)[C@H](C)C1

| product | barrier (kcal/mol) | kind |
|---|---|---|
| C/C(CC(C)CC=S)=N\O | 73 ± 1 |  |
| CC1C=C([S-])[NH+](O)C(C)C1 | 80 ± 1 | hydrogen shift |

Reactions of F/C=C1/NS1.NC1=CNO1

| product | barrier (kcal/mol) | kind |
|---|---|---|
| NC1(S2=NC/2=C/F)CNO1 | 10 ± 1 | addition |
| N[C@@]1([C@]2(CF)NS2)C=NO1 | 25 ± 1 | addition |
| N=C1ON[C@@H]1[C@]1(CF)NS1 | 26 ± 1 | addition |

Reactions of CSC1C(Cl)=C(C)CC1(C)C

| product | barrier (kcal/mol) | kind |
|---|---|---|
| C=S.CC1=C(Cl)CC(C)(C)C1 | 65 ± 2 |  |
| CS[C@@H]1[C@@]2(C)C[C@@H](C)[C@]1(Cl)C2 | 77 ± 2 |  |
| CSC1=CC(C)(Cl)CC1(C)C | 78 ± 2 |  |